Calculated reactions, lowest barriers found (gas phase, no zero-point energy; relative to separate molecules; products apart, ions in contact; closed-shell steps only)

Reactions of C/C(=N/C(N)=C(\C)O)ON

| product | reaction energy (kcal/mol) | barrier (kcal/mol) | kind |
|---|---|---|---|
| CC(=O)/N=C(/N)C(C)(N)O | -67.1 ± 0.7 | 27.4 ± 2.1 | [1,5] shift of a group |

Reactions of COC#CC1(N)CC1

| product | reaction energy (kcal/mol) | barrier (kcal/mol) | kind |
|---|---|---|---|
| COC#CC1([NH3+])[CH-]C1 | 70.1 ± 0.6 | 72.8 ± 0.6 | [1,3] hydrogen shift |
| C#COC.N=C1CC1 | 34.8 ± 0.6 | 92.0 ± 0.6 |  |

Reactions of C/C(=C(\O)S)C(C)(O)O

| product | reaction energy (kcal/mol) | barrier (kcal/mol) | kind |
|---|---|---|---|
| C/C(O)=C(/C)C(O)=S.O | -3.4 ± 0.6 | 19.1 ± 0.6 | loss of water |
| CC(=C=S)C(C)(O)O.O | 13.4 ± 0.6 | 41.9 ± 0.6 | loss of water |
| CC(=O)/C(C)=C(/O)S.O | 1.0 ± 0.6 | 43.8 ± 0.6 | loss of water |
| CC(=C=O)C(C)(O)O.S | 11.4 ± 0.6 | 48.7 ± 0.6 | loss of hydrogen sulfide |

Reactions of C=C(S)C(O)(Cl)C(C)(C)OC

| product | reaction energy (kcal/mol) | barrier (kcal/mol) | kind |
|---|---|---|---|
| C=C(S)C(=O)C(C)(C)OC.Cl | 6.9 ± 0.8 | 33.9 ± 0.8 | loss of hydrogen chloride |
| COC(C)(C)C(=O)C(C)=S.Cl | 4.3 ± 0.8 | 46.4 ± 0.8 | loss of hydrogen chloride |
| COC(C)(C)C(=O)C(C)=[SH+].[Cl-] | 35.4 ± 0.8 | 50.7 ± 0.8 | loss of chloride |
| COC(C)(C)C(O)(Cl)C(C)=S | 0.8 ± 0.8 | 58.2 ± 0.8 | [1,3] hydrogen shift |
| C=C(C)C(O)(Cl)C(=C)S.CO | 18.4 ± 0.8 | 66.5 ± 0.8 | loss of methanol |
| C=C(S)C(=O)Cl.COC(C)C | 6.2 ± 0.8 | 91.3 ± 0.8 |  |

Reactions of OC1=C(S)CN1

| product | reaction energy (kcal/mol) | barrier (kcal/mol) | kind |
|---|---|---|---|
| C=C(S)C(=N)O | -24.8 ± 0.4 | 27.1 ± 0.4 | ring opening |
| OC1=[NH+]CC1[S-] | 5.9 ± 0.4 | 38.5 ± 0.4 | [1,2] hydrogen shift |
| NCC(S)=C=O | -12.7 ± 0.4 | 53.5 ± 0.4 |  |
| O=C1NCC1=S.[H][H] | 9.9 ± 0.5 | 54.3 ± 0.4 | loss of hydrogen |
| OC1=NCC1S | -11.1 ± 0.4 | 73.7 ± 0.4 |  |

Reactions of NSC(CO)NC=C=S

| product | reaction energy (kcal/mol) | barrier (kcal/mol) | kind |
|---|---|---|---|
| NSC(CO)/N=C/C=S | -9.1 ± 0.6 | 57.9 ± 2.1 | [1,3] hydrogen shift |
| NSC1COC(=S)CN1 | -22.2 ± 0.6 | 58.6 ± 0.6 |  |
| C=O.NSCNC=C=S | 23.5 ± 0.6 | 95.8 ± 0.6 | loss of formaldehyde |

Reactions of C=CC(=N)SC.N/C(CO)=N\O

| product | reaction energy (kcal/mol) | barrier (kcal/mol) | kind |
|---|---|---|---|
| CSC(=N)CCC(N)(CO)N=O | 1.1 ± 0.8 | 40.9 ± 0.8 | addition |
| C=C[C@H](N[C@@](N)(CO)N=O)SC | 16.9 ± 0.8 | 45.9 ± 0.9 | addition |
| CSC(=N)CCO/N=C(\N)CO | -16.7 ± 0.8 | 53.0 ± 0.8 | addition |

Reactions of C[C@H]1SCC[C@@H](O)N1O

| product | reaction energy (kcal/mol) | barrier (kcal/mol) | kind |
|---|---|---|---|
| CC(NO)SCCC=O | 13.6 ± 0.6 | 44.4 ± 0.6 |  |
| CC1N=C(O)CCS1.O | -34.8 ± 0.6 | 60.9 ± 0.6 | loss of water |
| CC(=N)SCCC=O.O | -19.3 ± 0.7 | 65.1 ± 0.6 | loss of water |
| CC1SCCN1C(O)O | -30.6 ± 0.6 | 76.8 ± 0.6 |  |